Calculated reaction path (gas phase, no zero-point energy; ±0.6 kcal/mol)

NCC(Cl)CCCF → Cl.N/C=C\CCCF (loss of hydrogen chloride)

Reactant (Å):
C -1.27 -0.17 -1.18
C -0.17 -0.31 -0.14
C 0.07 0.96 0.67
Cl 0.71 2.26 -0.40
C -1.46 -1.47 -1.92
F -2.50 -1.34 -2.83
C 1.03 0.76 1.83
N 2.31 0.24 1.37
H -2.21 0.11 -0.70
H -1.02 0.62 -1.89
H 0.77 -0.61 -0.59
H -0.44 -1.09 0.58
H -0.87 1.35 1.05
H -0.57 -1.74 -2.48
H -1.72 -2.28 -1.25
H 0.58 0.03 2.50
H 1.11 1.71 2.37
H 2.78 0.94 0.81
H 2.90 0.03 2.16

Transition state (Å), 55.7 kcal/mol above it:
C -1.16 -0.06 -1.20
C -0.15 -0.40 -0.13
C -0.19 0.47 1.06
Cl 0.62 2.64 -0.18
C -1.17 -1.11 -2.29
F -2.10 -0.78 -3.26
C 0.84 0.55 2.02
N 1.98 -0.31 1.93
H -2.17 0.01 -0.77
H -0.91 0.92 -1.62
H 0.86 -0.43 -0.53
H -0.34 -1.40 0.29
H -1.09 1.04 1.27
H -0.19 -1.18 -2.77
H -1.44 -2.09 -1.89
H 0.55 0.82 3.02
H 0.99 1.60 1.44
H 2.37 -0.31 1.00
H 2.70 0.01 2.56

Product (Å), at +10.3 kcal/mol:
C -1.23 -0.10 -1.04
C -0.22 -0.58 0.00
C -0.30 0.22 1.27
Cl 1.58 2.54 -0.45
C -1.13 -0.90 -2.31
F -2.06 -0.45 -3.24
C 0.71 0.37 2.14
N 1.96 -0.20 2.03
H -2.24 -0.18 -0.64
H -1.05 0.95 -1.27
H 0.79 -0.51 -0.42
H -0.39 -1.64 0.21
H -1.26 0.65 1.53
H -0.14 -0.81 -2.76
H -1.34 -1.96 -2.13
H 0.56 0.94 3.05
H 0.85 1.89 0.40
H 2.21 -0.55 1.12
H 2.71 0.32 2.46

Bond lengths, start to saddle to product (Å; atoms in order): C3–Cl4 1.81, 2.62, 3.45; C7–H17 1.09, 1.21, 2.32; Cl4–H17 2.86, 1.95, 1.29


CCC(Cl)B(O)O → C/C=C\B(O)O.Cl (loss of hydrogen chloride)

Reactant (Å):
C -0.48 0.31 -1.20
C -0.05 -0.98 -0.46
Cl 1.33 -1.76 -1.34
C -0.48 1.57 -0.34
B 0.38 -0.78 1.06
O 1.66 -0.76 1.49
O -0.63 -0.61 1.96
H 0.19 0.46 -2.04
H -1.47 0.15 -1.62
H -0.85 -1.71 -0.50
H -0.75 2.44 -0.94
H 0.50 1.76 0.09
H -1.20 1.49 0.48
H 2.27 -0.96 0.78
H -0.30 -0.48 2.85

Transition state (Å), 47.2 kcal/mol above it:
C -0.78 0.28 -0.96
C -0.36 -0.86 -0.25
Cl 1.85 -1.33 -1.62
C -0.64 1.67 -0.39
B 0.40 -0.79 1.15
O 1.72 -0.81 1.30
O -0.48 -0.68 2.19
H 0.26 -0.06 -1.48
H -1.51 0.13 -1.75
H -0.65 -1.82 -0.65
H -0.54 2.40 -1.19
H 0.24 1.74 0.25
H -1.51 1.92 0.21
H 2.14 -0.95 0.43
H -0.03 -0.68 3.04

Product (Å), at +10.7 kcal/mol:
C -1.02 0.21 -0.78
C -0.62 -0.86 -0.08
Cl 2.22 -0.55 -2.09
C -0.69 1.63 -0.42
B 0.24 -0.81 1.24
O 1.61 -0.86 1.25
O -0.40 -0.73 2.43
H 0.99 -0.49 -1.71
H -1.63 0.07 -1.66
H -0.94 -1.84 -0.44
H -0.17 2.12 -1.24
H -0.07 1.69 0.47
H -1.61 2.19 -0.24
H 2.01 -0.89 0.39
H 0.22 -0.73 3.16

Changing bonds at start, saddle and product (Å; atoms numbered as listed): C1–H8 1.09, 1.21, 2.32; C2–Cl3 1.81, 2.64, 3.49; Cl3–H8 2.59, 2.04, 1.29


C[SiH2]C(C)(C)/C=C/S → C[SiH2]C(C)(C)C1CS1

Reactant (Å):
C -0.83 -2.33 -1.15
Si -1.41 -0.95 -0.04
C -0.25 0.55 -0.08
C -0.26 1.16 -1.50
C -0.76 1.59 0.92
C 1.13 0.07 0.23
C 1.81 0.29 1.36
S 3.36 -0.49 1.67
H -1.56 -3.14 -1.16
H 0.12 -2.74 -0.80
H -0.70 -1.98 -2.17
H -1.50 -1.42 1.36
H -2.75 -0.49 -0.47
H -1.27 1.45 -1.79
H 0.12 0.45 -2.24
H 0.38 2.04 -1.53
H -0.10 2.45 0.94
H -0.82 1.18 1.93
H -1.76 1.93 0.64
H 1.62 -0.53 -0.54
H 1.40 0.88 2.17
H 3.95 0.55 2.27

Transition state (Å), 50.5 kcal/mol above it:
C -0.58 -2.26 -1.10
Si -1.24 -0.88 -0.03
C -0.13 0.69 -0.11
C -0.14 1.24 -1.54
C -0.72 1.71 0.88
C 1.18 0.16 0.26
C 1.69 0.00 1.59
S 2.56 -1.51 2.05
H -1.27 -3.10 -1.09
H 0.38 -2.60 -0.72
H -0.46 -1.94 -2.13
H -1.31 -1.29 1.39
H -2.58 -0.44 -0.47
H -1.16 1.46 -1.86
H 0.30 0.53 -2.24
H 0.43 2.17 -1.59
H -0.08 2.59 0.93
H -0.82 1.30 1.88
H -1.70 2.02 0.54
H 1.78 -0.28 -0.52
H 1.13 0.47 2.39
H 2.70 0.48 1.51

Product (Å), at -2.1 kcal/mol:
C -0.26 -2.38 -1.24
Si -1.21 -1.18 -0.18
C -0.26 0.44 0.06
C -0.26 1.24 -1.25
C -0.94 1.26 1.15
C 1.19 0.11 0.38
C 2.03 0.93 1.28
S 1.62 -0.70 1.96
H -0.84 -3.29 -1.41
H 0.68 -2.66 -0.75
H -0.02 -1.95 -2.21
H -1.48 -1.78 1.15
H -2.51 -0.85 -0.81
H -1.28 1.52 -1.54
H 0.18 0.68 -2.08
H 0.32 2.16 -1.14
H -0.52 2.27 1.21
H -0.84 0.79 2.13
H -2.00 1.37 0.93
H 1.72 -0.33 -0.45
H 1.56 1.76 1.80
H 3.07 1.08 1.02

Bond lengths, start to saddle to product (Å; atoms in order): S8–H22 1.34, 2.06, 2.47; C6–S8 2.71, 2.81, 1.83; C7–H22 2.34, 1.12, 1.08